Calculated reactions, lowest barriers found (gas phase, no zero-point energy; products apart; closed-shell steps only)

reaction, reaction energy, barrier (kcal/mol)
CC/C(N)=C(/S)OC>>CCC(=[NH2+])C([S-])OC  13.0 ± 0.6  36.4 ± 0.6
CC/C(N)=C(/S)OC>>CC/C(N)=C(/[S-])[OH+]C  36.1 ± 0.6  40.2 ± 0.6
CC/C(N)=C(/S)OC>>CCC(=N)C(=S)OC.[H][H]  17.1 ± 0.6  54.2 ± 0.6
CC/C(N)=C(/S)OC>>CCC(=N)C(S)OC  -0.8 ± 0.6  65.8 ± 0.6
CC1(CF)CC1>>C=CC(C)CF  -3.9 ± 0.4  69.3 ± 2.0
CC1(CF)CC1>>C/C=C(/C)CF  -5.4 ± 0.4  69.7 ± 0.5
CC1(CF)CC1>>C=C1CCC1.F  13.9 ± 0.4  72.9 ± 0.4
CC1(CF)CC1>>CC/C(C)=C/F  -6.7 ± 0.4  73.6 ± 2.0
CC1(CF)CC1>>C=C(C)CCF  -5.4 ± 0.4  75.3 ± 0.5
CC1(CF)CC1>>C=C(CC)CF  -4.5 ± 0.4  79.6 ± 2.0
CCO/C=C(\C)C(O)F>>CCO/C=C(\C)C=O.F  3.7 ± 0.6  34.8 ± 0.6
CCO/C=C(\C)C(O)F>>CCO[C@@H](F)[C@H](C)C=O  -7.6 ± 0.6  68.0 ± 0.6
CCO/C=C(\C)C(O)F>>CCOC[C@@]1(C)O[C@H]1F  15.5 ± 0.6  68.1 ± 0.6
CCO/C=C(\C)C(O)F>>C=C(C)C(O)F.CC=O  7.2 ± 0.6  99.9 ± 0.7
C=C(CF)/N=C/CS>>C/C(CF)=N\C1CS1  -1.8 ± 0.6  39.5 ± 0.6
C=C(CF)/N=C/CS>>C=C(CF)N/C=C/S  2.7 ± 0.6  64.7 ± 0.6